Easiest reactions found, calculated (gas phase, electronic energies; reactants and products apart; closed-shell steps only)

CC(C)(F)PF.CC1(S)CC1=O

| product | barrier (kJ/mol) | reaction energy (kJ/mol) | kind |
|---|---|---|---|
| CC1(S)CC12O[PH]2(F)C(C)(C)F | 20 ± 4 | -67 ± 4 | [2+1] cycloaddition |
| CC(C)(F)P(F)O[C@@H]1C[C@@]1(C)S | 126 ± 4 | -197 ± 4 | addition |


COc1ccc(/C=C/CCl)cc1.O

| product | barrier (kJ/mol) | reaction energy (kJ/mol) | kind |
|---|---|---|---|
| COc1ccc(CC(O)CCl)cc1 | 256 ± 4 | -52 ± 4 | addition |
| COC1=CC=C(/C=C/CCl)C(O)C1 | 282 ± 4 | 65 ± 4 | addition |
| COC1=CCC(O)(/C=C/CCl)C=C1 | 313 ± 4 | 93 ± 4 | addition |


BC.C/C=C/CCl

| product | barrier (kJ/mol) | reaction energy (kJ/mol) | kind |
|---|---|---|---|
| CBC(C)CCCl | -18 ± 2 | -130 ± 2 | addition |
| C=CCC.CBCl | 45 ± 2 | -157 ± 2 |  |
| B[C@@H](C)[C@@H](C)CCl | 80 ± 2 | -84 ± 2 |  |
| BC(Cl)/C=C/C.C | 128 ± 2 | -13 ± 2 |  |